[1,5] hydrogen shift, calculated (gas phase, electronic energies; closed-shell steps only)

barrier, reaction energy in kcal/mol
- CC(=S)/C(F)=C(/F)CCl → C/C(S)=C(F)/C(F)=C\Cl: 29.2 ± 0.6, 3.9 ± 0.6
- C[C@H]1C(=C=O)N=C[C@@H]1CCCl → CC1C(CCCl)=CN=C1C=O: 67.7 ± 0.8, -9.0 ± 0.8
- CCC(S)=C=C1CC=N1 → CC/C(S)=C\C1=NC=C1: 80.1 ± 0.7, 13.2 ± 0.6
- CC1=C(S)CCO/C1=C\N → CC1=C(C=N)OCCC1S: 81.8 ± 0.7, 3.2 ± 0.7
- C#C/C(CCC)=C(/C)O → C=C=C(CCC)C(C)=O: 38.3 ± 0.4, -9.3 ± 0.4
- C=C([SiH3])/C=C(\Br)C(C)O → C/C([SiH3])=C/C(Br)=C(\C)O: 82.2 ± 0.7, -9.2 ± 0.6